Partners for C1=CCC1: lowest calculated barriers found (gas phase, no zero-point energy; relative to the pair in contact; products in contact; closed-shell steps only)

| partner | products | barrier (kcal/mol) | reaction energy (kcal/mol) |
|---|---|---|---|
| hydroxide | O.[C-]1=CCC1 | 6.5 ± 0.2 | 5.2 ± 0.2 |
| methoxymethyl cation | C/[O+]=C/C1CCC1 | 8.0 ± 0.3 | -33.7 ± 0.3 |
| methaniminium | [NH3+]CC1C=CC1 | 9.2 ± 0.5 | -26.1 ± 0.5 |
| methoxide | C1=CC[CH-]1.CO | 10.1 ± 0.2 | 8.8 ± 0.2 |
| azide ion | C1C[C@@H]2N=N[N-][C@H]12 | 26.4 ± 0.5 | -6.0 ± 0.6 |
| dihydrogen phosphate | O=P([O-])(O)OC1CCC1 | 30.4 ± 0.6 | -15.1 ± 0.6 |
| nitrite | [CH-]=CCCON=O | 52.5 ± 0.5 | 39.7 ± 0.5 |
| chloride | [CH-]=CCCCl | 54.3 ± 0.4 | 47.6 ± 0.3 |
| bromide | [CH-]=CCCBr | 57.1 ± 0.4 | 53.9 ± 0.4 |